[4+2] cycloaddition, calculated (gas phase, electronic energies; relative to separate molecules; machine-learned potential, ±0.8 kcal/mol)

barrier in kcal/mol
C=P.CSC(=O)Cc1ccccc1>>CSC(=O)C[C@@]12C=C[C@@H](C=C1)CP2  21
COC(=O)CC(=O)SC.Oc1ccccc1>>COC(=O)C[C@]1(SC)O[C@H]2C=C[C@@H]1C(O)=C2  54
C=C(C)SCN.C=C=C=C1CC1>>CC1(SCN)CCC#CC12CC2  34
CSC(=O)CBr.c1ccoc1>>CS[C@]1(CBr)O[C@@H]2C=C[C@H]1O2  34
C=CC=C.CSC(=O)CC1CO1>>CS[C@]1(C[C@H]2CO2)CC=CCO1  37
CC#CCC(=O)SC.Nc1ccccc1>>CSC(=O)CC1=C(C)[C@@H]2C=C[C@@]1(N)C=C2  38
CSC(=O)CS.c1cc[nH]c1>>CS[C@]1(CS)O[C@@H]2C=C[C@H]1N2  33